Computed activation energies (gas phase, electronic energies; closed-shell steps only)

Start: C[C@@]12N[C@@]1(CS)[C@@H]2O
- C=C1[C@@H](O)[C@@]1(N)CS: activation energy 3.20 ± 0.02 eV

---

Start: C=C(CCCl)C(C)N
- C=CC(=C)C(C)N.Cl: activation energy 2.52 ± 0.02 eV  (loss of hydrogen chloride)
- C=CC(=C)CCCl.N: activation energy 3.16 ± 0.02 eV  (loss of ammonia)
- C[C@@H](N)[C@@]1(C)C[C@H]1Cl: activation energy 3.31 ± 0.09 eV
- C[C@@H]1N[C@]1(C)CCCl: activation energy 3.33 ± 0.03 eV
- C[C@@]1(CCCl)C[C@H]1N: activation energy 3.55 ± 0.02 eV
- C=CCCCl.CC=N: activation energy 4.48 ± 0.02 eV

---

Start: CNC(C)NC#N
- CNC(C)N=C=N: activation energy 1.55 ± 0.02 eV  ([1,3] shift of a group)
- C=CNC.N=C=N: activation energy 1.67 ± 0.02 eV
- C[NH2+]C(C)N=C=[N-]: activation energy 1.67 ± 0.02 eV  ([1,3] hydrogen shift)
- C/C=N\C#N.CN: activation energy 1.69 ± 0.02 eV  (loss of methylamine)
- CNC1CN[C]N1: activation energy 3.33 ± 0.02 eV
- CC1NCC(=N)N1: activation energy 3.83 ± 0.02 eV